Lowest calculated barriers found (gas phase, electronic energies; products apart; ±1.7 kJ/mol)

C=CC(O)CCC(=C)CC
→ C/C=C1/CCCC(O)CC1: barrier 197 kJ/mol; energy change -75 kJ/mol
→ CCC1=CCC(O)CCC1: barrier 206 kJ/mol; energy change -85 kJ/mol
→ C=C.C=C(CC)CCC=O: barrier 371 kJ/mol; energy change +65 kJ/mol
→ C=C(CC)CC.C=CC=O: barrier 377 kJ/mol; energy change +48 kJ/mol